Calculated relative energies of isomers, kcal/mol (electronic energies, gas phase; best shapes found; machine-learned potential, ±0.6 kcal/mol)

isomer,energy
N=C(C=O)OC(F)CN,0.0
O[C@@H]1N[C@@]12NC[C@H](F)O2,15.6
NC[C@H](F)OC1=N[C@H]1O,33.0
NCC(F)O[C]/N=C\O,41.4
N=C([C]O)OC(F)CN,50.8

---

isomer,energy
C/C=C/CC(=O)Br,0.0
C/C=C/C=C(/O)Br,15.0
C=C[C@H]1C[C@]1(O)Br,28.3
C[C@H](Br)[C@@H]1CC1=O,29.4

---

isomer,energy
CC1CC(CN)=CS1,0.0
CC/C=C(\C=S)CN,16.3
C/C=C/C(=C/S)CN,16.4
C/C=C/C(=C\S)CN,16.6
CC/C=C1/CNSC1,19.2
CC/C=C1/CNC1S,30.0

---

isomer,energy
CCC(C)/C(F)=C(/C)C(=O)O,0.0
CC[C@]1(C)[C@@H](F)[C@@]1(C)C(=O)O,14.7
CC/C(C)=C(/F)C(C)=C(O)O,21.8

---

isomer,energy
CC(=S)NC(C)(C)C=O,0.0
CC1(C)N=C(S)CC1O,0.1
C/C(S)=N\C(C)(C)C=O,13.8
CC(C)=NC(C)(S)C=O,16.6
C=C(S)N1C(O)C1(C)C,35.1

---

isomer,energy
C=C1CC1(C)C#N,0.0
C=NC#CC(=C)C,21.7
C=CCC#CN=C,27.4
C#CCC=C=NC,29.8
C=N/C=C1/CC1=C,34.4
C=C1CC1=C=NC,39.7
C#CCC#CNC,44.2
C=N[C]C1=C(C)C1,61.4